Computed reactions, easiest found (gas phase, electronic energies; products apart; ±0.6 kcal/mol)

Reactant: C[Si@@H]1NC[C@@]1(N)C#CBr
Product: C=C(N)C#CBr.C[SiH]=N
Reaction energy: 35 kcal/mol
Barrier: 52 kcal/mol

Reactant: C[Si@@H]1NC[C@@]1(N)C#CBr
Product: C#CBr.C[SiH]1NCC1=N
Reaction energy: 24 kcal/mol
Barrier: 72 kcal/mol